Lowest calculated barriers found (gas phase, no zero-point energy; reactants and products apart)

product, barrier, reaction energy (kJ/mol)

COC1=NC(=O)N(C)NC1
COC1=CN[NH+](C)C([O-])=N1	228 ± 3	138 ± 3
COC1=NC2(O)N(C)N2C1	309 ± 3	112 ± 3
C=NC(=O)/N=C(\CN)OC	338 ± 3	-6 ± 3
C/N=C(O)/N=C(\C=N)OC	346 ± 3	22 ± 3
COC1=CNN(C)C(O)=N1	391 ± 3	93 ± 3
COB(C)OC.S=C=NCS
COB(OC)N(CS)C(C)=S	166 ± 3	-118 ± 3
COB(C)OC/C(S)=N\CS	329 ± 3	-15 ± 3
C[C@@]12C[C@@H](C=C=C1O)CO2
C[C@@]12C[C@@H](C=CC1=O)CO2	73 ± 2	-239 ± 2
C=C=C(O)C1(C)CC=CO1	206 ± 3	-56 ± 2
C=C1CC(CO)C=C=C1O	295 ± 2	10 ± 2
C=C1[C@@H](C)[C@H]1Cl.CN(O)C(=N)N
CC1C(Cl)=C1CC(N)(N)N(C)O	199 ± 4	8 ± 4
CC1=C(CN[C@@H](N)N(C)O)[C@@H]1Cl	213 ± 4	5 ± 4
C[C@H]1[C@@H](Cl)[C@H]1CNC(=N)N(C)O	243 ± 4	-122 ± 4
C=C=C=C(CCS)C(=C)C
C=C=C1CC(C)=C1CCS	159 ± 3	1 ± 3
CC1=C(CCS)C#CCC1	200 ± 3	69 ± 3
C=C=C=C1CCSCC1C	262 ± 3	-65 ± 3
CC1(N)CC=C1S
C=C/C(S)=C(\C)N	115 ± 2	-56 ± 2
C=C/C(S)=C(/C)N	166 ± 2	-47 ± 2
CC1(N)CCC1=S	206 ± 2	-30 ± 2
C[C@@]1(N)C[C@@H]1[C]S	217 ± 2	172 ± 2
C[C@@]1(N)C[C@@H]1C=S	227 ± 9	-4 ± 2
C=C1CC=C1S.N	315 ± 2	77 ± 2
C[C@@]12CC[C@]1(S)N2	352 ± 9	41 ± 2
C/C=C(/S)C(C)=N	362 ± 2	-43 ± 2
C/C=C/C1CN=C1Cl
C=N/C(Cl)=C/C=C/C	131 ± 2	-32 ± 2
C=N/C(Cl)=C\C=C\C	167 ± 2	-30 ± 2
CC[C@@H]1[C@@H]2C=N[C@]12Cl	300 ± 3	107 ± 2
CSCC(C)=O.O=C=C1CNO1
CS/C=C(\C)OC(=O)C1CNO1	116 ± 4	-159 ± 4